Calculated reactions, lowest barriers found (gas phase, no zero-point energy; reactants and products apart; closed-shell steps only)

reactant: OC1=C[C@H](F)[C@@H]1O
product: O/C=C(O)/C=C\F
reaction energy: -0.31 ± 0.02 eV
barrier: 1.65 ± 0.02 eV

reactant: OC1=C[C@H](F)[C@@H]1O
product: O[C][C@H]1[C@@H](O)[C@H]1F
reaction energy: 2.28 ± 0.02 eV
barrier: 2.93 ± 0.02 eV

reactant: OC1=C[C@H](F)[C@@H]1O
product: O=C1C[C@H](F)[C@@H]1O
reaction energy: -0.37 ± 0.02 eV
barrier: 3.02 ± 0.02 eV

reactant: OC1=C[C@H](F)[C@@H]1O
product: O=C=CC(F)CO
reaction energy: -0.43 ± 0.02 eV
barrier: 3.24 ± 0.02 eV

reactant: OC1=C=C(SS)NCC1
product: O=C1C=C(SS)NCC1
reaction energy: -1.97 ± 0.03 eV
barrier: 0.98 ± 0.03 eV

reactant: OC1=C=C(SS)NCC1
product: C=C(O)C#CSS.C=N
reaction energy: 1.32 ± 0.03 eV
barrier: 2.21 ± 0.03 eV

reactant: OC1=C=C(SS)NCC1
product: C=C.N=C(C#CO)SS
reaction energy: 1.52 ± 0.03 eV
barrier: 2.50 ± 0.03 eV

reactant: OC1=C=C(SS)NCC1
product: OC1=CCNC#C1.SS
reaction energy: 2.54 ± 0.03 eV
barrier: 3.14 ± 0.09 eV

reactant: CSCC(=O)S.N=C=C=O
product: CSCC(O)(S)C(=O)C#N
reaction energy: -2.06 ± 0.03 eV
barrier: 0.28 ± 0.03 eV

reactant: CSCC(=O)S.N=C=C=O
product: CSCC(=O)SC(O)=C=N
reaction energy: -1.28 ± 0.03 eV
barrier: 1.52 ± 0.03 eV

reactant: CB1BCOC2CN12
product: CB=NCC1BCO1
reaction energy: -0.29 ± 0.02 eV
barrier: 1.49 ± 0.02 eV

reactant: CB1BCOC2CN12
product: C=COCBN=BC
reaction energy: -1.95 ± 0.02 eV
barrier: 1.58 ± 0.03 eV

reactant: CB1BCOC2CN12
product: CB1BCOCC=N1
reaction energy: -0.18 ± 0.02 eV
barrier: 2.91 ± 0.03 eV

reactant: C=C1OC=C1O.C[C@H](P)[C@H](O)S
product: C=C1O[C@H](S[C@@H](O)[C@H](C)P)[C@H]1O
reaction energy: -1.54 ± 0.04 eV
barrier: 1.58 ± 0.04 eV

reactant: C=C1OC=C1O.C[C@H](P)[C@H](O)S
product: C[C@H](P)[C@H](O)S[C@]1(C)OC=C1O
reaction energy: -1.37 ± 0.04 eV
barrier: 1.63 ± 0.04 eV

reactant: CNCNC=S.C[SiH](C)N=N
product: C[NH+](CNC=S)[Si](C)(C)[N-]N
reaction energy: -0.56 ± 0.03 eV
barrier: 2.30 ± 0.03 eV

reactant: CNCNC=S.C[SiH](C)N=N
product: CNCN[C@H](S)C[Si@@H](C)N=N
reaction energy: -0.07 ± 0.03 eV
barrier: 3.06 ± 0.03 eV

reactant: C=CC(CC)C(C)=N
product: C/C=C/C(C)=N.C=C
reaction energy: 0.93 ± 0.02 eV
barrier: 2.51 ± 0.02 eV

reactant: C=CC(CC)C(C)=N
product: C=C/C(CC)=C(/C)N
reaction energy: -0.01 ± 0.02 eV
barrier: 2.79 ± 0.03 eV

reactant: C=CC(CC)C(C)=N
product: C#C.CC/C=C(/C)N
reaction energy: 1.80 ± 0.02 eV
barrier: 2.92 ± 0.02 eV

reactant: C=CC(CC)C(C)=N
product: CCC1CCCC1=N
reaction energy: -0.72 ± 0.02 eV
barrier: 3.31 ± 0.09 eV

reactant: C=CC(CC)C(C)=N
product: CCC1CCN=C1C
reaction energy: -0.72 ± 0.02 eV
barrier: 3.81 ± 0.03 eV

reactant: C=CC(CC)C(C)=N
product: C.C=CC(C#N)CC
reaction energy: 0.15 ± 0.02 eV
barrier: 4.34 ± 0.03 eV

reactant: C=CC(CC)C(C)=N
product: C=CCCC.CC#N
reaction energy: 0.25 ± 0.02 eV
barrier: 4.44 ± 0.02 eV

reactant: CCC=C=[NH+][BH2-]C1NCNN1
product: CCC=C=N[BH-]1C2NNC[NH+]12.[H][H]
reaction energy: 0.17 ± 0.04 eV
barrier: 1.90 ± 0.04 eV